Isomers by computed energy, kcal/mol (gas phase, electronic energies; best shapes found; ±0.6 kcal/mol)

isomer,energy
CCC1O/C1=C/C(=O)S,0.0
CCC(O)/C=C1/SC1=O,1.1
CCC(O)C#CC(=O)S,5.2
CCC(O)C#CC(O)=S,6.2
CCC(O)=C=C=C(O)S,23.2
CCC1OC1=C=C(O)S,37.8

isomer,energy
CSCC(C)(C)Cl,0.0
CCC(C)(Cl)SC,1.4
CSC(C)(C)CCl,1.8